Computed reactions and their energies (gas phase, no zero-point energy; products apart)

Reactions of CN1CPO1

| product | reaction energy (eV) |
|---|---|
| C=[N+](C)P[O-] | -1.80 ± 0.02 |
| C[N+]1([O-])CP1 | 0.98 ± 0.02 |


Reactions of Clc1ccc([C@@H]2[C@H]3C[C@H]32)cc1

| product | reaction energy (eV) |
|---|---|
| C=C/C=C/c1ccc(Cl)cc1 | -1.26 ± 0.03 |
| C=C/C=C\c1ccc(Cl)cc1 | -1.16 ± 0.03 |
| ClC12C=CC(=C[C@H]3C[C@H]31)C=C2 | 2.12 ± 0.03 |
| C1=C2CC12.Clc1ccccc1 | 2.51 ± 0.03 |


Reactions of FC(F)(F)[C@H]1[C@H]2C[C@H]21

| product | reaction energy (eV) |
|---|---|
| C=C/C=C/C(F)(F)F | -1.22 ± 0.02 |
| C=C/C=C\C(F)(F)F | -1.12 ± 0.02 |
| FC(F)=C[C@H]1C[C@H]1F | 0.02 ± 0.02 |


Reactions of C=C(O)C(C=O)SCC

| product | reaction energy (eV) |
|---|---|
| C/C(O)=C\C=O.CC=S | 0.55 ± 0.03 |
| C=C=O.CCS/C=C\O | 0.79 ± 0.03 |
| C=C(O)/C=C\O.CC=S | 0.89 ± 0.03 |
| C=C(O)/C(=C\O)SCC | -0.04 ± 0.03 |
| CCSC(C=O)C(C)=O | -0.51 ± 0.03 |